Hydrogen shift, calculated (gas phase, electronic energies; closed-shell steps only; machine-learned potential)

(reaction energy; kJ/mol)
NN1C=CCC1>>N[N+]1=CCC[CH-]1  +135 ± 2
CCC1CCN(CS)C1>>CC[C-]1CC[NH+](CS)C1  +313 ± 3
N#CN1C=CCC1>>N#C[NH+]1C=C[CH-]C1  +287 ± 2
CN1[C@H](N)[C@]2(C)CN12>>C[NH+]1C(N)C2(C)[CH-]N12  +222 ± 2
CN1C=CCC1>>C[N+]1=CCC[CH-]1  +125 ± 2
O=C1CC(=O)N(O)C(=O)N1>>O=C1C=C([O-])NC(=O)[NH+]1O  +141 ± 3
Nc1ccc(N2C(=O)CC(=O)NC2=O)cc1>>N=C1C=CC(N2C(=O)CC(=O)NC2=O)=CC1  +116 ± 5
CN1C(=N)NC1F>>C[NH+]1C(=N)[N-]C1F  +109 ± 2
CC(C)N1C=CCC1>>CC(C)[N+]1=CCC[CH-]1  +122 ± 2
N#C[CH-]c1ccc(Cl)cc1>>N=C=Cc1c[c-]c(Cl)cc1  +257 ± 3
C=CN1CSN=NC1Cl>>C=CN1C[SH+][N-]N=C1Cl  +135 ± 3
NCN1C(=O)CC(=O)NC1=O>>NC[NH+]1C(=O)C=C([O-])NC1=O  +160 ± 3